Lowest calculated barriers found (electronic energies, gas phase; products apart)

reaction, barrier, reaction energy (kcal/mol)
CSC1C=CNC=C1 >> C1=CCNC=C1.C=S  46.0 ± 0.6  34.8 ± 0.6
CSC1C=CNC=C1 >> CS.c1ccncc1  47.9 ± 0.6  -3.5 ± 0.6
CSC1C=CNC=C1 >> CS[C-]1C=C[NH2+]C=C1  61.0 ± 0.6  47.8 ± 0.6
CSC1C=CNC=C1 >> CS[C@H]1[C@H]2C=NC[C@H]21  74.9 ± 0.6  15.7 ± 0.6
CSC1C=CNC=C1 >> CSC1=CC=[NH+][CH-]C1  82.1 ± 2.1  24.8 ± 0.6